Calculated relative energies of isomers, kcal/mol (gas phase, electronic energies; best shapes found; from a machine-learned potential, ±0.6 kcal/mol)

CCC(C=O)O/C=C(\[SiH3])OC  0.0
CC/C(=C\O)O/C=C(\[SiH3])OC  7.9
CC[C@H]1CO[C@@H](C(=[SiH2])OC)O1  16.2

C=C1CC(C)=CNC1=N  0.0
C=C1CNC(=N)C(=C)C1  9.9
C=C1CC(=C)C(N)C1=N  13.6
C=C1CC(=C)[C@]2(N)N[C@H]12  26.5
C=C1[CH-][NH+]=C(N)C(=C)C1  31.6
C=C1C[C@]2(C)[C@@H]3N2[C@@]13N  36.8